Retro-[2+2] cycloaddition, calculated barrier and reaction energy (gas phase, no zero-point energy; products apart; closed-shell steps only)

(barrier, reaction energy; kcal/mol)
- O[C@]1(F)SP[C@@H]1Cl → O/C(F)=C\Cl.P=S: 38.3 ± 0.5, +30.6 ± 0.5
- O=C1O[C@](O)(F)[C@@H]1O → O=C(O)F.O=C=CO: 44.2 ± 0.6, +26.0 ± 0.6
- CC(=S)C1CCC1=O → C=C.CC(=S)C=C=O: 45.5 ± 0.6, +22.6 ± 0.6
- CC(=S)C1CCC1=O → C=C=O.C=CC(C)=S: 53.9 ± 0.6, +23.8 ± 0.6
- CN1N[C@H](C#N)[C@@H]1O → C/N=C/O.N#CC=N: 55.4 ± 2.1, -13.4 ± 0.6
- CCC1N=CS1 → C#N.CCC=S: 57.2 ± 0.5, +10.3 ± 0.4
- N#CC1N=C(O)S1 → N#CC=S.N#CO: 58.8 ± 0.5, +25.2 ± 0.5
- CCOC1(C)CNC1(C)C → C=N.CCOC(C)=C(C)C: 63.2 ± 2.1, +18.0 ± 0.7
- C[C@]1(F)OC[C@H]1OC#CCl → C=COC#CCl.CC(=O)F: 64.2 ± 0.7, -5.6 ± 0.7
- C=C1O[C@](F)([C@](N)(F)Cl)[C@H]1C → C=C=CC.NC(F)(Cl)C(=O)F: 66.6 ± 0.8, +20.3 ± 0.8
- C[SiH2][C@H](Cl)[C@@]1(C)C[C@H](Br)O1 → C=CBr.C[SiH2]C(Cl)C(C)=O: 68.5 ± 0.7, +9.5 ± 0.7
- COCN(C(=O)O)C1CCC1 → C=C.C=CN(COC)C(=O)O: 70.5 ± 2.1, +20.7 ± 0.8